Loss of water, calculated barrier (gas phase, electronic energies; closed-shell steps only)

(barrier; kcal/mol)
- OC(O)=C1CO1 → O.O=C=C1CO1: 51.2 ± 0.2
- OC1(CCl)CNC(=S)N1 → O.S=C1N=C(CCl)CN1: 59.4 ± 0.6
- CC1(O)COC=NSC1 → CC1=COC=NSC1.O: 71.0 ± 0.6
- CC/C(O)=C(\CC)N(C)O → CCC(=O)/C(CC)=N/C.O: 22.3 ± 0.7
- CC#CC(O)CCO → C=CC(O)C#CC.O: 71.8 ± 0.3
- OC1(CCl)CNC(=S)N1 → O.S=C1NC/C(=C\Cl)N1: 65.2 ± 0.6
- CC1(O)COC=NSC1 → C=C1COC=NSC1.O: 70.1 ± 0.6
- C/C=N/C1=CC(O)(O)C1Cl → C/C=N/C1=C(Cl)C(O)=C1.O: 73.7 ± 0.7
- C=CC(C)(O)SP(C)CC → C=CC(=C)SP(C)CC.O: 74.4 ± 0.7
- CCCCC(C)(O)O → CCCCC(C)=O.O: 45.8 ± 0.3
- C/C=C(\F)C(F)(CC)C(O)O → C/C=C(\F)C(F)(C=O)CC.O: 47.0 ± 0.8
- C=C(C(=O)F)N(C)O → C=NC(=C)C(=O)F.O: 60.0 ± 0.6
- C=C1C(=S)CC1(C)C(O)O → C=C1C(=S)CC1(C)C=O.O: 47.7 ± 0.7
- CCC1=CC(O)C1 → C/C=C1/C=CC1.O: 76.3 ± 0.3
- CC(O)C(C)(C)C=S → C=CC(C)(C)C=S.O: 68.9 ± 0.6